Isomers, calculated energies in kcal/mol (electronic energies, gas phase; best shapes found; from a machine-learned potential, ±0.8 kcal/mol)

isomer,energy
C=C(C)C(F)(F)F,0.0
CC(CF)=C(F)F,17.9
CC1(F)CC1(F)F,27.8

isomer,energy
C=C1N=CC(F)=NO/C1=C/O,0.0
CC1=C(C=O)ON2C(F)=CN12,33.1
C=C1N2C[C@@]3(F)N2O[C@@]13C=O,43.1
C=C1/C(=C\O)ON2C(F)=CN12,43.9